Computed activation energies (gas phase, no zero-point energy; machine-learned potential)

Reactions of BCC(=C)C(O)=C=C(C)S

| product | barrier (kcal/mol) |
|---|---|
| BCC(=C)/C(O)=C\C(C)=S | 42.9 ± 0.7 |
| BCC(=C)C(=O)C#CC.S | 44.4 ± 0.7 |
| SC1=C=C2[OH+][BH2-]CC2CC1 | 105.7 ± 0.7 |

Reactions of CC(=O)/[O+]=C/CC(C)(C)C

| product | barrier (kcal/mol) |
|---|---|
| CC(=O)OC(C)C[C+](C)C | 37.9 ± 0.4 |
| C=C(O)/[O+]=C/CC(C)(C)C | 85.1 ± 0.4 |

Reactions of C=CC(O)(Br)CCCC

| product | barrier (kcal/mol) |
|---|---|
| Br.C=CC(=O)CCCC | 25.5 ± 0.7 |
| CCCC/C(O)=C\CBr | 31.0 ± 0.7 |
| Br.C=C/C(O)=C/CCC | 34.1 ± 0.6 |
| C/C=C(\O)Br.C=CCC | 63.4 ± 0.6 |
| CCCC[C@]1(Br)O[C@H]1C | 67.7 ± 0.6 |
| C=C/C(Br)=C/CCC.O | 77.6 ± 0.6 |
| C=C=C(Br)CCCC.O | 83.2 ± 0.6 |

Reactions of C=C1C=CC1(C)OC(O)O

| product | barrier (kcal/mol) |
|---|---|
| C=C1C=CC1(C)O.O=CO | 39.0 ± 0.4 |
| C=C=C/C=C(\C)OC(O)O | 40.9 ± 0.4 |
| C=C1C=CC1(C)OC=O.O | 41.7 ± 0.4 |
| C[C@]12C=C[C@@]1(C)O[C@H](O)O2 | 51.7 ± 0.5 |
| C=C1C[C@H]2O[C@@H](O)O[C@@]12C | 57.8 ± 0.4 |
| C[C@]12CC=C1CO[C@H](O)O2 | 70.1 ± 0.4 |

Reactions of CN1COC(=O)C1(C)O

| product | barrier (kcal/mol) |
|---|---|
| CNCOC(=O)C(C)=O | 42.6 ± 0.7 |
| CN1CO[C@]2(O)O[C@]12C | 49.7 ± 0.6 |
| CC(=O)N(C)CO.[C-]#[O+] | 54.5 ± 0.7 |
| C=NCO/C(O)=C(\C)O | 79.0 ± 0.7 |

Reactions of CN1[C@@H](Cl)OC[C@H]1P

| product | barrier (kcal/mol) |
|---|---|
| CNC(Cl)OCC=P | 45.3 ± 0.6 |
| CN1C=[PH2]COC1Cl | 77.0 ± 2.1 |